Calculated barriers (gas phase, electronic energies; closed-shell steps only; from a machine-learned potential)

reaction, barrier (kcal/mol)
CCNS/C=C(/O)CC>>CC=N.CCC(O)C=S,42.8 ± 0.7
CCNS/C=C(/O)CC>>CC.CCNSC=C=O,91.8 ± 0.7
C=NC(=C=N)NC(N)(O)N=O>>C=NC(=N)C(=N)O/N=C(/N)O,17.4 ± 0.8
C=NC(=C=N)NC(N)(O)N=O>>NC(O)(N=O)NC1=NCN[C]1,19.8 ± 0.8
C=NC(=C=N)NC(N)(O)N=O>>N=C=C1NCOC(N)(N=O)N1,40.0 ± 0.8
Cc1ccns1>>Cc1c[c-][nH+]s1,80.1 ± 0.4
Cc1ccns1>>CC(=S)C1C=N1,80.1 ± 2.0
Cc1ccns1>>[C-]#[N+]SC(=C)C,101.1 ± 0.5
Cc1ccns1>>C=C=C/C=N\S,101.2 ± 2.1
Cc1ccns1>>C=C1C=CNS1,111.9 ± 0.4
C=C1CC(O)(Br)CS1>>Br.C=C1CC(=O)CS1,30.9 ± 0.6
C=C1CC(O)(Br)CS1>>Br.C=C1C=C(O)CS1,38.9 ± 0.6
C=C1CC(O)(Br)CS1>>C=C(C)SCC(=O)Br,46.9 ± 0.6
C=C1CC(O)(Br)CS1>>C=C1C=C(Br)CS1.O,71.9 ± 0.6